[R]C(C)Cl with bromide (substitution at carbon): calculated barriers for 14 substituents R (gas phase, no zero-point energy; relative to the pair in contact; lowest routes found)

R = carbamoyl: CC(Cl)C(N)=O.[Br-] → CC(Br)C(N)=O.[Cl-]

barrier, kJ/mol
CC(Cl)C(F)(F)F.[Br-] → CC(Br)C(F)(F)F.[Cl-]: 123 ± 2
CC(Cl)C(N)=O.[Br-] → CC(Br)C(N)=O.[Cl-]: 119 ± 2
CCCl.[Br-] → CCBr.[Cl-]: 82 ± 1
CC(Cl)CC#N.[Br-] → CC(Br)CC#N.[Cl-]: 104 ± 2
CSC(C)Cl.[Br-] → CSC(C)Br.[Cl-]: 82 ± 2
COCC(C)Cl.[Br-] → COCC(C)Br.[Cl-]: 117 ± 2
CC(Cl)Cc1ccccc1.[Br-] → CC(Br)Cc1ccccc1.[Cl-]: 105 ± 3
CC(Cl)CC(=O)O.[Br-] → CC(Br)CC(=O)O.[Cl-]: 105 ± 2
C#CCC(C)Cl.[Br-] → C#CCC(C)Br.[Cl-]: 109 ± 2
CC(Cl)c1ccccc1.[Br-] → CC(Br)c1ccccc1.[Cl-]: 92 ± 3
CC(Cl)CCO.[Br-] → CC(Br)CCO.[Cl-]: 114 ± 2
CC(Cl)[N+](=O)[O-].[Br-] → CC(Br)[N+](=O)[O-].[Cl-]: 91 ± 2
C=CC(C)Cl.[Br-] → C=CC(C)Br.[Cl-]: 78 ± 2
CC(Cl)CO.[Br-] → CC(Br)CO.[Cl-]: 109 ± 2